Computed reactions, easiest found (gas phase, electronic energies; products apart; closed-shell steps only; from a machine-learned potential)

Start: C=CC(C=O)(NC)OC
* C=C/C(=C/O)NC.C=O, Ea = 49 ± 1 kcal/mol, ΔE 13 ± 1 kcal/mol  (loss of formaldehyde)
* C/C=C(\C=O)OC.C=N, Ea = 57 ± 1 kcal/mol, ΔE 16 ± 1 kcal/mol
* C=C/C(=N/C)OC.[C-]#[O+].[H][H], Ea = 71 ± 1 kcal/mol, ΔE 24 ± 1 kcal/mol
* C#C.CN/C(=C/O)OC, Ea = 74 ± 1 kcal/mol, ΔE 49 ± 1 kcal/mol  (loss of acetylene)
* CO[C@]1(C=O)[C@H](C)N1C, Ea = 74 ± 1 kcal/mol, ΔE 7 ± 1 kcal/mol
* COC1(C=O)CCN1C, Ea = 82 ± 2 kcal/mol, ΔE 5 ± 1 kcal/mol

Start: C/C(Br)=C1\CCN(C)OC1C
* C=NCC/C(=C(\C)Br)C(C)O, Ea = 58 ± 1 kcal/mol, ΔE -22 ± 1 kcal/mol
* CNCC/C(C(C)=O)=C(\C)Br, Ea = 62 ± 2 kcal/mol, ΔE -28 ± 1 kcal/mol
* CN[C@H]1C/C(=C(\C)Br)[C@H](C)O1, Ea = 81 ± 1 kcal/mol, ΔE -32 ± 1 kcal/mol
* C=C[C@]1(Br)CCN(C)O[C@H]1C, Ea = 90 ± 1 kcal/mol, ΔE 3 ± 1 kcal/mol
* C[C@H](Br)[C@]12CCN(C1)O[C@H]2C, Ea = 97 ± 1 kcal/mol, ΔE -10 ± 1 kcal/mol

Start: NNCSCC(=S)N=O
* N[NH2+]CS/C=C(/[S-])N=O, Ea = 24 ± 2 kcal/mol, ΔE 18 ± 2 kcal/mol  ([1,4] hydrogen shift)
* C=NN.O=NC(=S)CS, Ea = 43 ± 2 kcal/mol, ΔE 13 ± 2 kcal/mol
* NNCS/C=C(/S)N=O, Ea = 55 ± 2 kcal/mol, ΔE -7 ± 2 kcal/mol  ([1,3] hydrogen shift)
* N.N=CSCC(=S)N=O, Ea = 63 ± 2 kcal/mol, ΔE -13 ± 2 kcal/mol  (loss of ammonia)
* NCNSCC(=S)N=O, Ea = 73 ± 2 kcal/mol, ΔE -17 ± 2 kcal/mol

Start: C[Si]1(O)COC=CS1
* C[Si@]1(O)CO[C@@H]1C=S, Ea = 50 ± 1 kcal/mol, ΔE 37 ± 1 kcal/mol  ([1,3] shift of a group)
* C[Si]1([O-])COCC=[S+]1, Ea = 58 ± 1 kcal/mol, ΔE 47 ± 1 kcal/mol  ([1,5] hydrogen shift)
* CO/C=C\S[Si](C)=O, Ea = 70 ± 1 kcal/mol, ΔE 35 ± 1 kcal/mol